Lowest calculated barriers found (electronic energies, gas phase; reactants and products apart; closed-shell steps only; from a machine-learned potential, ±0.7 kcal/mol)

{"reactant": "CC(C)=NC(=O)C(F)(Cl)Cl", "reactions_kcal_mol": [{"product": "C=C(C)/N=C(\\O)C(F)(Cl)Cl", "barrier": 34, "reaction_energy": 10, "type": "[1,5] hydrogen shift"}, {"product": "CC(C)(F)/N=C1/OC1(Cl)Cl", "barrier": 55, "reaction_energy": 28}, {"product": "C=C(C)NC(=O)C(F)(Cl)Cl", "barrier": 67, "reaction_energy": -3, "type": "[1,3] hydrogen shift"}, {"product": "CC(C)(N=C=O)C(F)(Cl)Cl", "barrier": 73, "reaction_energy": -15, "type": "[1,3] shift of a group"}, {"product": "CC1=NC(O)(C(F)(Cl)Cl)C1", "barrier": 92, "reaction_energy": 14}]}

* * *

{"reactant": "COS(=O)(=O)OCB(O)O.O", "reactions_kcal_mol": [{"product": "COS(=O)(O)(O)OCB(O)O", "barrier": 48, "reaction_energy": 46, "type": "addition"}, {"product": "CO.O=S(=O)(O)OCB(O)O", "barrier": 68, "reaction_energy": 6}]}

* * *

{"reactant": "CC/N=C(\\Br)C(C)C", "reactions_kcal_mol": [{"product": "Br.CCN=C=C(C)C", "barrier": 35, "reaction_energy": 34, "type": "loss of hydrogen bromide"}, {"product": "CCNC(Br)=C(C)C", "barrier": 73, "reaction_energy": 10, "type": "[1,3] hydrogen shift"}, {"product": "C=C.CC(C)C(=N)Br", "barrier": 76, "reaction_energy": 24, "type": "loss of ethylene"}, {"product": "Br.CC(C)C1=NCC1", "barrier": 76, "reaction_energy": 29, "type": "loss of hydrogen bromide"}, {"product": "CC(C)/C=N/CCBr", "barrier": 84, "reaction_energy": 7}]}

* * *

{"reactant": "CNC.COS(=O)(=O)OC", "reactions_kcal_mol": [{"product": "COS(=O)(O)(OC)N(C)C", "barrier": 58, "reaction_energy": 46, "type": "addition"}]}